Calculated reaction path (gas phase, no zero-point energy; from a machine-learned potential, ±3 kJ/mol)

C[C@@H](CCN)C[C@@H](C)O → C/C=C/C(C)CCN.O (loss of water)

Reactant (Å):
C -2.95 0.40 -1.05
C -1.58 0.93 -0.68
O -1.65 2.32 -0.36
C -0.95 0.13 0.45
C 0.48 0.55 0.79
C 0.88 0.03 2.17
C 1.50 0.14 -0.28
C 1.79 -1.35 -0.35
N 2.73 -1.61 -1.45
H -3.61 0.40 -0.18
H -3.40 1.02 -1.82
H -2.89 -0.62 -1.43
H -0.94 0.89 -1.56
H -2.23 2.41 0.40
H -0.99 -0.93 0.21
H -1.59 0.26 1.33
H 0.49 1.64 0.84
H 0.77 -1.06 2.23
H 1.91 0.28 2.41
H 0.24 0.46 2.95
H 1.15 0.48 -1.26
H 2.44 0.65 -0.10
H 0.85 -1.92 -0.45
H 2.27 -1.69 0.57
H 2.30 -1.37 -2.33
H 2.96 -2.59 -1.50

Transition state (Å), 291 kJ/mol above it:
C -2.67 0.32 -1.27
C -1.48 0.94 -0.62
O -2.27 2.23 0.63
C -0.78 0.30 0.42
C 0.68 0.61 0.67
C 1.07 0.24 2.10
C 1.61 -0.05 -0.36
C 1.62 -1.56 -0.35
N 2.49 -2.06 -1.42
H -3.23 -0.28 -0.56
H -3.33 1.06 -1.72
H -2.32 -0.35 -2.06
H -0.99 1.74 -1.17
H -3.22 2.23 0.75
H -1.13 -0.70 0.67
H -1.57 1.20 1.05
H 0.80 1.69 0.56
H 0.87 -0.82 2.30
H 2.13 0.41 2.27
H 0.50 0.83 2.81
H 1.31 0.29 -1.36
H 2.64 0.30 -0.21
H 0.59 -1.94 -0.42
H 2.03 -1.92 0.60
H 2.11 -1.79 -2.32
H 2.52 -3.07 -1.41

Product (Å), at 35 kJ/mol:
C -2.88 0.34 -1.38
C -1.52 0.78 -0.95
O -2.01 2.59 1.77
C -0.73 0.11 -0.10
C 0.65 0.55 0.30
C 0.84 0.41 1.81
C 1.74 -0.21 -0.48
C 1.77 -1.71 -0.26
N 2.83 -2.29 -1.07
H -3.16 -0.59 -0.88
H -3.63 1.10 -1.15
H -2.92 0.17 -2.46
H -1.15 1.71 -1.37
H -2.88 2.42 2.14
H -1.10 -0.82 0.32
H -1.88 1.90 1.12
H 0.75 1.60 0.04
H 0.66 -0.61 2.14
H 1.86 0.68 2.10
H 0.15 1.06 2.35
H 1.58 -0.02 -1.55
H 2.71 0.20 -0.22
H 0.78 -2.14 -0.46
H 2.01 -1.93 0.79
H 2.62 -2.16 -2.06
H 2.89 -3.29 -0.92

Bond lengths, start to saddle to product (Å; atoms in order): C2-O3 1.43, 1.96, 3.31; C4-H16 1.10, 1.35, 2.45; O3-H16 2.66, 1.31, 0.96